Calculated reaction energies (gas phase, electronic energies; reactants and products apart; closed-shell steps only; from a machine-learned potential, ±0.6 kcal/mol)

Reactions of C#CC(=N)Cl.CC(C#N)CS

| product | reaction energy (kcal/mol) | kind |
|---|---|---|
| CC(CS)C1=NC=C=C(Cl)N1 | -10.2 | [4+2] cycloaddition |
| CC(C#N)CSC=C=C(N)Cl | -23.5 | addition |
| C=C(N=C=C(C)CS)C(=N)Cl | -12.0 | addition |
| CC(C#N)CS/C=C\C(=N)Cl | -41.5 | addition |

---

Reactions of CC(C)=N[C@@](C)(F)O[C@@H]1NO1

| product | reaction energy (kcal/mol) | kind |
|---|---|---|
| C/C(F)=N\C(C)(C)ONC=O | -20.2 |  |
| CC(C)=NC(C)(F)OC(N)=O | -75.9 |  |

---

Reactions of C=NC(=S)C=N.CCC1BC1

| product | reaction energy (kcal/mol) | kind |
|---|---|---|
| N=C/C(S)=N/CCCC1BC1 | -25.9 | addition |

---

Reactions of NSC1ONO1.O=C1SC12CC2

| product | reaction energy (kcal/mol) | kind |
|---|---|---|
| OC1(NSC2ONO2)SC12CC2 | -11.8 | addition |

---

Reactions of CC/C=C(/C)ON(C)C

| product | reaction energy (kcal/mol) | kind |
|---|---|---|
| C=NC.CCCC(C)=O | -29.3 |  |
| C=C=CCC.C[NH+](C)[O-] | 49.8 |  |
| C=C=CCC.CN(C)O | 32.4 |  |

---

Reactions of C=C[C@@H]1C[C@@H](O)P1

| product | reaction energy (kcal/mol) | kind |
|---|---|---|
| C/C=C\CC(O)=P | -4.5 |  |
| C=CC=C.OC=P | 21.1 | retro-[2+2] cycloaddition |
| C=CC1CC=P1.O | 10.7 | loss of water |
| C=CC=P.C=CO | 20.8 | retro-[2+2] cycloaddition |
| C=CC1C=CP1.O | 12.5 | loss of water |
| C=CC(C)PC=O | -6.1 |  |

---

Reactions of O[C@@H]1C[C@]1(F)/N=C/Br

| product | reaction energy (kcal/mol) | kind |
|---|---|---|
| O=CC/C(F)=N\CBr | -21.1 |  |
| CC(F)(C=O)/N=C/Br | -20.3 |  |

---

Reactions of C=C=NCCN.Cc1n[nH]cc1Cl

| product | reaction energy (kcal/mol) | kind |
|---|---|---|
| C/C(=N/CCN)c1[nH]nc(C)c1Cl | -34.8 | addition |
| Cc1nn(C)cc1Cl.[C-]#[N+]CCN | -6.8 |  |